Calculated reaction energies (gas phase, electronic energies; products apart; from a machine-learned potential, ±0.03 eV)

reactant: C=C(CO)C(C)(N)F
product: C=C(CO)C(C)=N.F
reaction energy: +0.43 eV

reactant: C=C(CO)C(C)(N)F
product: C=C(N)C(=C)CO.F
reaction energy: +0.71 eV

reactant: C=C(CO)C(C)(N)F
product: C[C@@](N)(F)[C@]1(C)CO1
reaction energy: +0.26 eV

reactant: C=C(CO)C(C)(N)F
product: C[C@](N)(F)[C@]1(C)CO1
reaction energy: +0.22 eV

reactant: C=C(CO)C(C)(N)F
product: C[C@@]1(F)N[C@@]1(C)CO
reaction energy: +0.59 eV

reactant: C=C(CO)C(C)(N)F
product: C=C(F)C(=C)CO.N
reaction energy: +0.97 eV

reactant: C=C(CO)C(C)(N)F
product: C=CC(C)(N)F.C=O
reaction energy: +0.87 eV

reactant: C=C(CO)C(C)(N)F
product: C=CCO.CC(=N)F
reaction energy: +0.81 eV

reactant: COC(=O)C#COC#N
product: C=O.N#COC=C=C=O
reaction energy: +0.39 eV

reactant: COC(=O)C#COC#N
product: COC(=O)C(=C=O)C#N
reaction energy: -2.82 eV

reactant: COC(=O)C#COC#N
product: COC(=C=C=O)OC#N
reaction energy: -0.62 eV

reactant: C#COC(S)(S)/N=C(\F)P
product: O=C=CC(F)(P)N=C(S)S
reaction energy: -2.01 eV

reactant: C#COC(S)(S)/N=C(\F)P
product: C=C=O.F/C(P)=N\C(=S)S
reaction energy: -1.46 eV

reactant: C#COC(S)(S)/N=C(\F)P
product: C=C=O.FC(=P)N=C(S)S
reaction energy: -1.20 eV

reactant: C#COC(S)(S)/N=C(\F)P
product: C#COC(=S)/N=C(\F)P.S
reaction energy: +0.19 eV

reactant: CC=C=C(N=O)C(C)NC
product: C=NC(C)C(/C=C\C)=N\O
reaction energy: -1.27 eV

reactant: CC=C=C(N=O)C(C)NC
product: C=CC(=C=CC)N=O.CN
reaction energy: +0.94 eV